Calculated reactions, lowest barriers found (electronic energies, gas phase; closed-shell steps only; from a machine-learned potential, ±0.6 kcal/mol)

reactant: CC1(C=S)NNCO1
product: C/C(=C/S)NNC=O
reaction energy: -14.8 kcal/mol
barrier: 46.6 kcal/mol

reactant: CC1(C=S)NNCO1
product: C[C@@]12NN(CO1)[C@@H]2S
reaction energy: 17.5 kcal/mol
barrier: 55.1 kcal/mol

reactant: CC1(C=S)NNCO1
product: C=C(C=S)NNCO
reaction energy: 7.5 kcal/mol
barrier: 61.1 kcal/mol